Easiest reactions found, calculated (gas phase, electronic energies; reactants and products apart; closed-shell steps only; ±3 kJ/mol)

From CC(C)(N)OCC(O)=C=O

| product | reaction energy (kJ/mol) | barrier (kJ/mol) |
|---|---|---|
| CC(C)=N.O=C=C(O)CO | 63 | 194 |
| CC(C)(N)OCC=O.[C-]#[O+] | -67 | 270 |
| CC(C)(N)OC=C=C=O.O | 11 | 337 |
| C.CC(=N)OCC(O)=C=O | 28 | 408 |

From COC(=S)/C(CN)=C(\C)F

| product | reaction energy (kJ/mol) | barrier (kJ/mol) |
|---|---|---|
| CO/C([S-])=C1/C[NH2+]C1(C)F | 155 | 184 |
| C=C(F)/C(C[NH3+])=C(/[S-])OC | 81 | 219 |
| C=C(F)C(=C=S)CN.CO | 148 | 232 |
| C=O.CC(F)C(=C=S)CN | 122 | 294 |
| C=C=C(CN)C(=S)OC.F | 105 | 307 |
| C=N.COC(=S)/C=C(\C)F | 92 | 328 |

From C/C=C(/S)C#N.CP(F)CSN

| product | reaction energy (kJ/mol) | barrier (kJ/mol) |
|---|---|---|
| C/C=C(/S)C(=N)NSCP(C)F | -47 | 234 |